Lowest calculated barriers found (electronic energies, gas phase; products apart; closed-shell steps only)

reaction, barrier, reaction energy (kcal/mol)
C=C1NSCNC1=C(F)F -> C=NC(C(=C)NS)=C(F)F | 50.8 ± 2.1 | 15.4 ± 0.7
C=C1NSCNC1=C(F)F -> CC(=N)C(NC=S)=C(F)F | 53.4 ± 0.8 | -19.3 ± 0.8
C=C1NSCNC1=C(F)F -> C=C(N)C(NC=S)=C(F)F | 65.6 ± 0.7 | -13.1 ± 0.7
C=C1NSCNC1=C(F)F -> CC12NSCN1C2=C(F)F | 68.1 ± 0.8 | 16.7 ± 0.8
NC[C@@H]1CC[C@@H](CCO)C1 -> C=C1CCC(CCO)C1.N | 75.2 ± 0.7 | 12.9 ± 0.7
NC[C@@H]1CC[C@@H](CCO)C1 -> C=O.C[C@@H]1CC[C@@H](CN)C1 | 93.0 ± 0.7 | 17.6 ± 0.7